Calculated reactions (gas phase, no zero-point energy; reactants and products apart; machine-learned potential, ±0.02 eV)

NC/[CH:1]=N\[CH3:2].[CH:3]#[N:4]>>NC[CH:1](N=[CH2:2])[CH:3]=[NH:4]
broken C2–H5; formed C1–C3, H5–N4
reaction energy -0.48 eV   barrier 1.52 eV

NC/[CH:1]=N\[CH3:2].[CH:3]#[N:4]>>NC[CH:1](N=[CH2:2])[N:4]=[CH2:3]
broken C2–H5; formed C1–N4, H5–C3
reaction energy -0.26 eV   barrier 1.78 eV


C[P:3](C)C[N:2]=[CH2:1].[CH:4]#[N:5]>>C[P:3]12(C)C[N:2]1[CH2:1][N:5]=[CH:4]2
formed C1–N5, N2–P3, P3–C4
reaction energy 0.70 eV   barrier 1.47 eV

CP(C)[CH2:2]N=[CH2:1].[CH:3]#[N:4]>>CP(C)/[CH:2]=N/[CH2:1][CH:3]=[NH:4]
broken C2–H5; formed C1–C3, H5–N4
reaction energy -0.46 eV   barrier 1.57 eV

CP(C)[CH2:2]N=[CH2:1].[CH:3]#[N:4]>>CP(C)/[CH:2]=N/[CH2:1][N:4]=[CH2:3]
broken C2–H5; formed C1–N4, H5–C3
reaction energy -0.17 eV   barrier 1.68 eV

CP(C[N:2]=[CH2:1])[CH3:3].[CH:4]#[N:5]>>CP1C[NH:2][CH2:1][N:5]=[CH:4][CH2:3]1
broken C3–H6; formed C1–N5, N2–H6, C3–C4
reaction energy -0.69 eV   barrier 2.70 eV

C=N[CH2:1][P:2](C)C.N#[CH:3]>>C=N[CH3:1].C[P:2](C)[C:3]#N
broken C1–P2, C3–H4; formed C1–H4, P2–C3
reaction energy -0.31 eV   barrier 3.42 eV